Addition: 25 computed examples (gas phase, electronic energies; relative to the pair in contact; closed-shell steps only; machine-learned potential)

(barrier; kcal/mol)
- CC#C/C=C/C(C)=O.[OH-] → C/[C-]=C(O)/C=C/C(C)=O: 16.2 ± 0.4
- C=CC(=O)CC#CC.[OH-] → C=CC(=O)C/[C-]=C(/C)O: 10.7 ± 0.4
- CC(=O)/C=C\F.[Cl-] → C=C([O-])C(Cl)CF: 78.5 ± 0.5
- C=CC(=O)CCF.[OH-] → [O-]/C(=C\CO)CCF: 16.0 ± 0.6
- CC(=O)/C=C/C(C)=O.[BH4-] → [BH3-]C(C)(O)/C=C/C(C)=O: 44.4 ± 0.7
- C=CC(=O)CCCO.[C-]#N → N#CC/C=C(/[O-])CCCO: 20.0 ± 0.7
- CC(=O)/C=C\O.[C-]#N → C/C([O-])=C/C(O)C#N: 23.9 ± 0.6
- CC(=O)/C=C/NC(C)=O.C[S-] → CSC(/C=C(\C)[O-])NC(C)=O: 18.1 ± 0.8
- C=CC(=O)CC.[O-]O → C=CC([O-])(CC)OO: 4.8 ± 0.3
- C=CC(=O)CCN.C[O-] → C=CC([O-])(CO)CCN: 59.2 ± 0.6
- CC(=O)/C=C\c1ccc(Cl)cc1.[C-]#N → C/C([O-])=C\C(C#N)c1ccc(Cl)cc1: 12.0 ± 1.0
- CC(=O)/C=C\O.O=N[O-] → C/C([O-])=C/C(O)ON=O: 9.1 ± 0.7
- C=C[O-].CC(=O)/C=C/CO → C=COC(/C=C(/C)[O-])CO: 13.2 ± 0.4
- C=CC(=O)CC(F)(F)F.C=C[O-] → C=COC/C=C(\[O-])CC(F)(F)F: 10.7 ± 0.8
- C=CC(C)=O.[C-]#N → C/C([O-])=C\CC#N: 12.1 ± 0.5
- C=CC(C)=O.C[S-] → C=C[C-](C)OSC: 66.3 ± 0.6
- C=CCCC(=O)C=C.C=[NH2+] → C=CCCC(=O)C(C)[NH+]=C: 51.3 ± 0.7
- C=CC(=O)CC(=C)C.[C-]#N → C=C(C)CC(=O)C([CH2-])C#N: 34.2 ± 0.7
- C/C=C/C(C)=O.O=P([O-])(O)O → C/C([O-])=C/C(C)OP(=O)(O)O: 17.0 ± 0.8
- CC(=O)/C=C/C(N)=O.[Br-] → CC(=O)C(Br)CC(=N)[O-]: 83.1 ± 0.7
- CC(=O)/C=C/CN.[C-]#N → CC(=O)C(C#N)[CH-]CN: 29.4 ± 0.6
- CC(=O)/C=C/c1ccc(Cl)cc1.[F-] → C/C([O-])=C\C(F)c1ccc(Cl)cc1: 11.8 ± 0.9
- CC(=O)/C=C/C(F)(F)F.[BH4-] → [BH3-]C(C)(O)/C=C/C(F)(F)F: 39.1 ± 0.8
- C=C(C)/C=C/C(C)=O.C[O-] → C=C(C)C(/C=C(\C)[O-])OC: 11.2 ± 0.4
- C=CC(=O)Cc1cccs1.[C-]#N → [C-]#[N+]C/C=C(\[O-])Cc1cccs1: 19.3 ± 0.8